Computed reactions and their energies (gas phase, no zero-point energy; reactants and products apart; ±0.5 kcal/mol)

**C/C=C/N.O=C1CN=N1**
  C=CC(N)N1CC(=O)N1   ΔE -25.3 kcal/mol  (addition)
  C/C=C/NC1(O)CN=N1   ΔE -12.5 kcal/mol  (addition)


**CPC(=O)CF.SCC1CCC1**
  CPC(O)(CF)SCC1CCC1   ΔE -9.6 kcal/mol  (addition)


**CS/C=C/CC(Br)C#CNN**
  CS[C@@H]1[C@H]2C[C@H](Br)[C@]21[C]NN   ΔE 17.4 kcal/mol


**C=C[C@@]1(O)C[C@@H](O)C(=C=O)O1**
  C=CC(=O)CC(O)C(=O)C=O   ΔE -18.1 kcal/mol
  C=CC(=O)CC(O)C(O)=C=O   ΔE -2.4 kcal/mol
  C=CC(O)(CC=O)OC=C=O   ΔE 9.9 kcal/mol
  C=CC1(O)C=CC(=C=O)O1.O   ΔE 11.1 kcal/mol  (loss of water)